Calculated reaction energies (gas phase, no zero-point energy; reactants and products apart; closed-shell steps only; ±3 kJ/mol)

Reactions of COC(=O)C=C=CCC#N
- COc1ccc(CC#N)o1: energy change -37 kJ/mol
- COC(=O)C=C=CC1C=N1: energy change 173 kJ/mol

Reactions of Br[C@@H]1C[C@@]2(CBCCC2)N1
- Br.N=CCC1=CCCBC1: energy change 47 kJ/mol  (loss of hydrogen bromide)
- NC(Br)CC1=CBCCC1: energy change -61 kJ/mol
- C[C@@]12CCCBN1[C@H](Br)C2: energy change -129 kJ/mol

Reactions of CCC(=N)NN.C[SiH2]C#CF
- CC/C(N[SiH](C)/C=C/F)=[NH+]/[NH-]: energy change -179 kJ/mol
- CCC(N)(NN)C(F)=C=[SiH]C: energy change -17 kJ/mol  (addition)

Reactions of CC1=C[C@@H]2P[C@]12S
- CC1=C(S)[C@H]2P[C@@H]12: energy change -6 kJ/mol  ([1,3] shift of a group)
- CC1=CC=[PH]=C1S: energy change -167 kJ/mol  (ring opening)
- CC1C=CPC1=S: energy change -141 kJ/mol
- CC1(S)C=CC1=P: energy change -25 kJ/mol

Reactions of C=C(C(O)CC)P(C)O
- C/C(=C/O)P(C)O.C=C: energy change 87 kJ/mol  (loss of ethylene)
- CC[C@@H]1O[C@]1(C)P(C)O: energy change 31 kJ/mol
- CC[C@@H](O)[C@@]1(C)OP1C: energy change 41 kJ/mol
- C.C=C(P=O)C(O)CC: energy change 60 kJ/mol  (loss of methane)
- CC[C@@H]1O[C@@]1(C)P(C)O: energy change 27 kJ/mol
- C=C(C=O)P(C)O.CC: energy change 48 kJ/mol  (loss of ethane)
- C=CP(C)O.CCC=O: energy change 63 kJ/mol

Reactions of CC(N)C(=S)C(=N)Cl
- CC(N)C(=S)C#N.Cl: energy change 14 kJ/mol  (loss of hydrogen chloride)
- CC=N.NC(Cl)=C=S: energy change 151 kJ/mol
- C=CN.NC(Cl)=C=S: energy change 163 kJ/mol
- C[C@@H](N)[C@@]1(S)N=C1Cl: energy change 109 kJ/mol